Calculated relative energies of isomers, kcal/mol (gas phase, electronic energies; best shapes found; ±0.7 kcal/mol)

isomer,energy
O=C1CC(=S)C(=S)C(O)S1,0.0
O=C(O)CC(=S)C(=S)C=S,3.0
O=CC(=S)C(=S)CC(O)=S,13.7
O[C@]12CC(=S)C(=S)[C@H](O1)S2,15.6